Calculated reaction energies (electronic energies, gas phase; reactants and products apart; from a machine-learned potential, ±3 kJ/mol)

**O=C=C1CNCC1O**

| product | reaction energy (kJ/mol) | kind |
|---|---|---|
| O=C(O)C1=CCNC1 | -113 | [1,3] shift of a group |
| O=CCNCC#CO | 155 |  |
| O=C=CCNCC=O | 27 |  |
| O.O=C=C1C=CNC1 | 39 | loss of water |
| C=NCC(=C=O)CO | 57 |  |

* * *

**CC12C=C1N2.CPOC(=O)Cl**

| product | reaction energy (kJ/mol) | kind |
|---|---|---|
| CC1=CC(P(C)OC(=O)Cl)N1 | -328 |  |
| CPO[C@@](O)(Cl)[C@H]1C2=N[C@]21C | -37 | addition |

* * *

**OP1CCC1=S.S=C1CCP1**

| product | reaction energy (kJ/mol) | kind |
|---|---|---|
| OP1CCC1SSC1=PCC1 | -127 | addition |
| OP1CCC1(S)P1CCC1=S | -119 | addition |
| S=CCCPOP1CCC1=S | -98 |  |